Lowest calculated barriers found (gas phase, no zero-point energy; products apart)

# CCOC(N)N(O)C(=N)CCl

| product | barrier (kcal/mol) | reaction energy (kcal/mol) | kind |
|---|---|---|---|
| CCOC(N)[NH+]([O-])C(=N)CCl | 55 ± 1 | 22 ± 1 | [1,2] hydrogen shift |
| CCO/C(N)=N/C(=N)CCl.O | 72 ± 2 | -47 ± 1 | loss of water |